Lowest calculated barriers found (gas phase, electronic energies; reactants and products apart; from a machine-learned potential)

reactant: C=C1CN(O)C1.N=c1oocc1Cl
product: C=C1CN(OC2(N)OOC=C2Cl)C1
barrier: 141 ± 4 kJ/mol
reaction energy: -53 ± 4 kJ/mol

reactant: C=C1CN(O)C1.N=c1oocc1Cl
product: ON1CC2(CC3OOC(=C3Cl)N2)C1
barrier: 192 ± 4 kJ/mol
reaction energy: 78 ± 4 kJ/mol

reactant: C=CC(N)(O)NS
product: C=CC(N)=O.NS
barrier: 159 ± 2 kJ/mol
reaction energy: -13 ± 2 kJ/mol

reactant: C=CC(N)(O)NS
product: C=CC(=O)NS.N
barrier: 170 ± 2 kJ/mol
reaction energy: -8 ± 2 kJ/mol

reactant: C=CC(N)(O)NS
product: C=C/C(N)=N/S.O
barrier: 174 ± 2 kJ/mol
reaction energy: 2 ± 2 kJ/mol

reactant: C=CC(N)(O)NS
product: C/C=C(\N)O.N=S
barrier: 190 ± 2 kJ/mol
reaction energy: 142 ± 9 kJ/mol

reactant: C=CC(N)(O)NS
product: C=CC([NH3+])(O)[N-]S
barrier: 193 ± 2 kJ/mol
reaction energy: 165 ± 2 kJ/mol

reactant: C=CC(N)(O)NS
product: C=C/C(N)=N\S.O
barrier: 194 ± 2 kJ/mol
reaction energy: 14 ± 2 kJ/mol

reactant: CC/C=C/CN1NO1.O=C1N=NNN1
product: CCCC(CN1NO1)N1N=[NH+]C([O-])=N1
barrier: 118 ± 4 kJ/mol
reaction energy: -146 ± 4 kJ/mol

reactant: CC/C=C/CN1NO1.O=C1N=NNN1
product: CCC(/C=C/N1NO1)N1NNC(=O)N1
barrier: 179 ± 4 kJ/mol
reaction energy: -7 ± 4 kJ/mol

reactant: O=CC1=CC2=NC2O1
product: O=CC(=O)/C=C1C=N\1
barrier: 70 ± 2 kJ/mol
reaction energy: -76 ± 2 kJ/mol